Calculated reactions, lowest barriers found (gas phase, electronic energies; products apart)

reactant: NNC1(Cl)CNO1
product: Cl.N/N=C1/CNO1
reaction energy: 7.5 ± 0.5 kcal/mol
barrier: 14.4 ± 0.5 kcal/mol

reactant: NNC1(Cl)CNO1
product: C=N.NNC(=O)Cl
reaction energy: -44.7 ± 0.5 kcal/mol
barrier: 42.7 ± 2.1 kcal/mol

reactant: NNC1(Cl)CNO1
product: N/N=C(\Cl)CNO
reaction energy: -16.9 ± 0.5 kcal/mol
barrier: 49.9 ± 2.1 kcal/mol